Calculated relative energies of isomers, kcal/mol (gas phase, electronic energies; best shapes found; machine-learned potential, ±0.6 kcal/mol)

C/C=N/C(Cl)(CC)OC < C=CNC(Cl)(CC)OC < C/C=N/C(C)(CCl)OC
0.0, 5.7, 6.4

---

C[SiH2]OCC(C)(C)C < CC(C)(C)C[SiH2]CO < CCC(C)(C)OC[SiH3] < CC(C)(C)COC[SiH3]
0.0, 34.0, 46.2, 47.0